Computed reactions and their energies (electronic energies, gas phase; reactants and products apart; machine-learned potential)

# CO[CH-]/[NH+]=[Si]1C(F)=C\1OP

| product | reaction energy (kcal/mol) |
|---|---|
| CO\C=N/[Si-]=C(F)\C=[O+]\P | -24.4 ± 0.7 |
| COC=[N+]=[Si-]/C(=C/F)OP | -29.6 ± 0.7 |

---

# C=C(S)C(O)P

| product | reaction energy (kcal/mol) |
|---|---|
| C=C(S)C=P.O | 6.5 ± 0.4 |
| C[C@@]1(S)P[C@H]1O | -2.9 ± 0.4 |
| C=C(S)C=O.P | 8.2 ± 0.4 |
| CC(=S)C(O)P | -7.5 ± 0.4 |
| C=CS.O=CP | 17.3 ± 0.4 |

---

# C/N=C(\Cl)OCl.CSC(=S)S

| product | reaction energy (kcal/mol) |
|---|---|
| C/N=C(\Cl)OS[C-](S)[S+](C)Cl | -13.2 ± 0.8 |
| C/N=C(\Cl)OSC(S)(Cl)SC | -31.1 ± 0.8 |
| CSC(=S)SN(C)C(Cl)OCl | -8.3 ± 0.8 |

---

# COC(=O)CNS

| product | reaction energy (kcal/mol) |
|---|---|
| COC1(O)CNS1 | 23.3 ± 0.5 |
| CO.O=C1CNS1 | 27.3 ± 0.5 |
| C=C(O)OC.N=S | 55.0 ± 2.1 |
| CO/C(O)=C\NS | 27.0 ± 0.5 |
| COC1CNSO1 | 21.2 ± 0.5 |
| C=O.O[C]CNS | 83.7 ± 0.5 |

---

# C[SiH2]SC(=O)C=O

| product | reaction energy (kcal/mol) |
|---|---|
| C[SiH2]OC(=S)C=O | -7.0 ± 0.5 |
| C[SiH]1OCC(=O)S1 | -46.5 ± 0.5 |
| C[SiH]=S.O=C=CO | 41.6 ± 0.5 |
| C[SiH2]S[C]O.[C-]#[O+] | 43.7 ± 0.5 |

---

# BCOCCC.O=Nc1cnsc1

| product | reaction energy (kcal/mol) |
|---|---|
| BCOC[C@@H](C)[C@@H]1SN=C/C1=N/O | -23.1 ± 0.9 |